Computed barriers for different R in [R]CS with cyclopentadiene (addition) (electronic energies, gas phase; relative to separate molecules; lowest routes found; from a machine-learned potential, ±3 kJ/mol)

R = fluoro: C1=CCC=C1.FCS → FCSC1CC=CC1

barrier, kJ/mol
C1=CCC=C1.[SiH3]CS → [SiH3]CSC1CC=CC1: 189
C1=CCC=C1.OB(O)CS → OB(O)CSC1CC=CC1: 190
C1=CCC=C1.FCS → FCSC1CC=CC1: 193
C1=CCC=C1.CSCS → CSCSC1CC=CC1: 197
C1=CCC=C1.CS(=O)(=O)CS → CS(=O)(=O)CSC1CC=CC1: 197
C1=CCC=C1.CCCS → CCCSC1CC=CC1: 201
C1=CCC=C1.SCBr → BrCSC1CC=CC1: 207
C1=CCC=C1.SCCl → ClCSC1CC=CC1: 211
C1=CCC=C1.CS → CSC1CC=CC1: 215
C1=CCC=C1.SCC1CC1 → C1=CCC(SCC2CC2)C1: 220